Isomers, calculated energies in kcal/mol (gas phase, electronic energies; best shapes found; from a machine-learned potential, ±0.6 kcal/mol)

C[C@H]1N=C(Cl)[C@H](O)N1  0.0
CC(N)/N=C(/Cl)C=O  12.2
C=C/N=C(/Cl)C(N)O  18.8
C[C@@H]1N[C@H]2O[C@@]2(Cl)N1  19.1